Computed reactions and their energies (electronic energies, gas phase; reactants and products apart; closed-shell steps only; ±0.03 eV)

From COC1(C(=S)Br)N=NCC1=S
→ CO[C@@]12C(=S)C=NN1[C@@]2(S)Br: reaction energy 0.47 eV
→ C=O.S=C1CN=N/C1=C(/S)Br: reaction energy 0.01 eV
→ C=O.S=C(Br)C1=NNCC1=S: reaction energy 0.03 eV
→ CO.S=C(Br)C1=NN=CC1=S: reaction energy 0.55 eV

* * *

From C=C=C1OC1=S.C=CC(F)CBr
→ F/C(=C/CC/C=C1/OC1=S)CBr: reaction energy -1.81 eV

* * *

From CCCCSN.O=C=C1COO1
→ NSCCCCC1(C=O)COO1: reaction energy -1.85 eV